Lowest calculated barriers found (gas phase, no zero-point energy; products apart)

Reactions of S=CC1CNS1

| product | reaction energy (kcal/mol) | barrier (kcal/mol) | kind |
|---|---|---|---|
| S=[NH+]C/C=C/[S-] | 13.3 ± 2.0 | 29.6 ± 2.0 | ring opening |
| C=N.S=CC=S | 7.7 ± 0.4 | 45.5 ± 2.0 | retro-[2+2] cycloaddition |
| S/C=C1\CNS1 | -1.5 ± 0.4 | 58.2 ± 0.4 | [1,3] hydrogen shift |

Reactions of CC/C(C)=C/NOCO

| product | reaction energy (kcal/mol) | barrier (kcal/mol) | kind |
|---|---|---|---|
| CCC(C)C=N.O=CO | -44.1 ± 0.6 | 23.5 ± 0.7 | loss of formic acid |
| C=O.CC/C(C)=C/NO | 19.3 ± 0.6 | 53.3 ± 0.6 | loss of formaldehyde |
| CCC(C)/C=N/OCO | -11.5 ± 0.6 | 60.8 ± 0.6 | [1,3] hydrogen shift |

Reactions of C=C=C(F)C(=O)C(=C)CBr

| product | reaction energy (kcal/mol) | barrier (kcal/mol) | kind |
|---|---|---|---|
| C=C(CBr)C1=C(F)C(=C)O1 | 11.1 ± 0.7 | 41.3 ± 0.7 | ring closure (ring of 4) |

Reactions of CC(O)SCN(CO)CO

| product | reaction energy (kcal/mol) | barrier (kcal/mol) | kind |
|---|---|---|---|
| C=O.CC(O)SCNCO | 22.7 ± 0.7 | 46.3 ± 0.7 | loss of formaldehyde |
| CC=O.OCN(CO)CS | 17.6 ± 0.7 | 54.9 ± 0.7 | loss of acetaldehyde |
| C=CSCN(CO)CO.O | 17.6 ± 0.7 | 79.1 ± 0.7 | loss of water |
| C.O=CSCN(CO)CO | 7.6 ± 0.7 | 95.0 ± 0.7 | loss of methane |